Loss of hydrogen chloride, calculated (gas phase, no zero-point energy; products apart; closed-shell steps only)

reaction energy, barrier in kcal/mol
- O[C@@H]1C=NN[C@@H](Cl)N1 → Cl.OC1C=NNC=N1: 7 ± 1, 11 ± 1
- CNC(F)(Cl)C#N → C/N=C(/F)C#N.Cl: 8 ± 1, 34 ± 1
- C=C(O)C1(Cl)COCN=N1 → C=C(O)C1=NN=COC1.Cl: -6 ± 1, 44 ± 1
- C=C(Cl)C(=C=N)OCC → C=C=C(C#N)OCC.Cl: 4 ± 1, 47 ± 1
- C=C=C1C=NCC1Cl → C#CC1=CCN=C1.Cl: 14 ± 1, 49 ± 1
- C[SiH2]C(Cl)(Cl)C(C)C → C[SiH2]C(Cl)=C(C)C.Cl: 12 ± 1, 50 ± 1
- CPCC(C)(F)Cl → C=C(F)CPC.Cl: 21 ± 1, 51 ± 1
- N[Si@@H]1OCC[C@H](Cl)P1F → Cl.N[SiH]1OCC=CP1F: 19 ± 1, 53 ± 1
- CCC(SOS)N(C)Cl → CC/C(=N\C)SOS.Cl: -15 ± 1, 57 ± 2
- CC(Cl)COCO → C=CCOCO.Cl: 21 ± 1, 59 ± 1
- [OH+]=C(CCCl)O[B-](F)(F)F → C=CC(=[OH+])O[B-](F)(F)F.Cl: 17 ± 1, 61 ± 1
- CSCOCCl → C1CSCO1.Cl: 1 ± 1, 67 ± 1
- FC1=C(Cl)NC=CC1 → Cl.FC1=C=NC=CC1: 62 ± 1, 72 ± 1